[3,3] sigmatropic shift, calculated (gas phase, electronic energies; closed-shell steps only)

(barrier, reaction energy; kcal/mol)
C=CCO/C(C)=C/OCP>>C=CCC(OCP)C(C)=O  26.9 ± 0.7  -22.6 ± 0.7
C=C=C=C(C)NC=O>>C=C(C#CC)OC=N  40.5 ± 0.6  9.1 ± 0.6
C=C1C=CC(C)/C(=N/CCl)S1>>C=C=C[C@H]1[C@H](C)C(=S)N1CCl  68.3 ± 0.8  25.0 ± 0.8
C=C1COC(=C)C1S>>C=C1CCC(=O)C1S  53.5 ± 2.1  -20.9 ± 0.6
C#COC/C(N)=C/O>>C=C(N)C(O)C=C=O  18.9 ± 0.6  -37.7 ± 0.6
Cc1ccc(CON=O)cc1>>C=C1C=CC(C)=CC1ON=O  56.3 ± 0.8  28.4 ± 0.8